Easiest reactions found, calculated (gas phase, electronic energies; relative to the pair in contact; products in contact)

Start: S=C=NCC1CC1.[Cl-]

| product | barrier (kJ/mol) | reaction energy (kJ/mol) |
|---|---|---|
| ClCC1CC1.N#C[S-] | 117 ± 2 | 8 ± 2 |
| C=CCCCl.N#C[S-] | 176 ± 2 | -3 ± 2 |
| [CH2-]C(CCl)CN=C=S | 319 ± 9 | 257 ± 2 |
| [CH2-]CC(Cl)CN=C=S | 328 ± 9 | 243 ± 2 |

Start: S=C=NCBr.[Cl-]

| product | barrier (kJ/mol) | reaction energy (kJ/mol) |
|---|---|---|
| [S-]/C(Cl)=N/CBr | 31 ± 2 | 27 ± 2 |
| S=C=NCCl.[Br-] | 42 ± 2 | -24 ± 2 |
| ClCBr.N#C[S-] | 124 ± 2 | -1 ± 2 |

Start: FC(F)(F)CN=C=S.[Cl-]

| product | barrier (kJ/mol) | reaction energy (kJ/mol) |
|---|---|---|
| FC(F)(F)C/N=C(/[S-])Cl | 34 ± 3 | 32 ± 3 |
| FC(F)(F)CCl.N#C[S-] | 124 ± 3 | -1 ± 3 |
| F.FC(F)(Cl)/C=N/[C-]=S | 226 ± 3 | 109 ± 3 |
| F[C-](F)F.S=C=NCCl | 287 ± 3 | 262 ± 3 |

Start: C#CCN=C=S.[Cl-]

| product | barrier (kJ/mol) | reaction energy (kJ/mol) |
|---|---|---|
| C#CCCl.N#C[S-] | 91 ± 2 | 0 ± 2 |
| C=C=CN=C=S.[Cl-] | 124 ± 2 | -5 ± 2 |
| C=C=CCl.N#C[S-] | 130 ± 2 | -8 ± 2 |

Start: S=C=NCCCl.[C-]#N

| product | barrier (kJ/mol) | reaction energy (kJ/mol) |
|---|---|---|
| N#C/C([S-])=N\CCCl | 47 ± 2 | -61 ± 2 |
| N#CCCN=C=S.[Cl-] | 75 ± 2 | -148 ± 2 |
| C#N.C=CN=C=S.[Cl-] | 92 ± 2 | -72 ± 2 |
| N#CCCCl.N#C[S-] | 107 ± 2 | -143 ± 2 |
| N#CN([C-]=S)CCCl | 179 ± 3 | 126 ± 3 |

Start: OCN=C=S.[C-]#N

| product | barrier (kJ/mol) | reaction energy (kJ/mol) |
|---|---|---|
| C=O.N#C[S-].[C-]#[NH+] | 39 ± 2 | 16 ± 2 |
| N#C/C([S-])=N\CO | 63 ± 2 | -32 ± 2 |
| N#CCO.N#C[S-] | 135 ± 2 | -118 ± 2 |
| N#CN([C-]=S)CO | 196 ± 2 | 124 ± 3 |